Computed reactant, transition state and product (electronic energies, gas phase; from a machine-learned potential, ±0.6 kcal/mol)

CCC(F)(CC)C(C)=O → C/C=C(\CC)C(C)=O.F (loss of hydrogen fluoride)

22
reactant, positions in Å
C 2.05 0.15 1.14
C 0.76 0.86 0.74
C -0.19 -0.04 -0.04
F -0.53 -1.13 0.78
C -1.48 0.64 -0.47
C -2.29 1.23 0.68
C 0.50 -0.58 -1.29
C 0.52 -2.07 -1.49
O 0.97 0.20 -2.09
H 1.83 -0.75 1.71
H 2.67 0.80 1.76
H 2.63 -0.13 0.27
H 0.24 1.21 1.63
H 0.98 1.72 0.12
H -1.23 1.41 -1.20
H -2.08 -0.11 -0.99
H -1.78 2.08 1.13
H -2.46 0.48 1.46
H -3.26 1.57 0.33
H -0.49 -2.47 -1.46
H 1.07 -2.54 -0.68
H 0.99 -2.29 -2.45

22
transition state, 59.5 kcal/mol above the reactant
C 1.88 -0.12 1.46
C 0.70 0.73 1.01
C -0.05 0.20 -0.16
F -0.58 -1.59 0.67
C -1.41 0.48 -0.40
C -2.18 1.51 0.39
C 0.76 -0.35 -1.31
C 0.42 -1.67 -1.93
O 1.64 0.38 -1.71
H 1.52 -1.11 1.75
H 2.36 0.35 2.32
H 2.62 -0.22 0.67
H 0.00 0.89 1.82
H 1.05 1.72 0.68
H -1.73 0.34 -1.43
H -1.43 -0.66 0.14
H -1.88 2.52 0.12
H -2.04 1.39 1.46
H -3.24 1.41 0.19
H -0.65 -1.77 -2.06
H 0.72 -2.45 -1.24
H 0.94 -1.76 -2.87

22
product, +8.4 kcal/mol relative to the reactant
C 1.56 0.10 1.72
C 0.89 1.13 0.81
C 0.08 0.47 -0.28
F -0.49 -2.59 0.54
C -1.25 0.28 -0.24
C -2.17 0.67 0.87
C 0.87 0.02 -1.48
C 0.18 -0.76 -2.58
O 2.05 0.27 -1.55
H 0.81 -0.50 2.24
H 2.17 0.60 2.47
H 2.20 -0.57 1.15
H 0.26 1.80 1.39
H 1.66 1.73 0.33
H -1.72 -0.19 -1.09
H -0.43 -1.67 0.40
H -2.91 1.39 0.51
H -1.66 1.10 1.72
H -2.73 -0.21 1.21
H -0.62 -0.17 -3.02
H -0.25 -1.68 -2.19
H 0.92 -0.99 -3.34

Bond lengths, start to saddle to product (Å; atoms in order): C3-F4 1.40, 2.04, 3.22; C5-H16 1.09, 1.26, 2.22; F4-H16 2.56, 1.37, 0.93